Computed reactant, transition state and product (gas phase, electronic energies; from a machine-learned potential, ±0.6 kcal/mol)

C/N=C(\C)C(C)(F)OC → C=O.CN/C(C)=C(\C)F (loss of formaldehyde)

Start (Å)
C 1.74 -1.95 0.01
N 0.54 -1.22 -0.39
C 0.03 -0.41 0.45
C 0.56 -0.10 1.82
C -1.21 0.36 0.03
C -1.82 -0.07 -1.28
F -2.15 0.15 1.02
O -0.96 1.73 0.12
C -0.04 2.23 -0.85
H 2.24 -2.32 -0.88
H 2.44 -1.35 0.58
H 1.45 -2.81 0.62
H 0.75 -1.01 2.38
H 1.51 0.44 1.75
H -0.14 0.52 2.37
H -2.15 -1.10 -1.20
H -2.67 0.58 -1.49
H -1.09 -0.01 -2.09
H -0.46 2.19 -1.86
H 0.90 1.67 -0.83
H 0.14 3.26 -0.58

Saddle point (Å), 56 kcal/mol above the start
C 2.00 -1.04 -0.14
N 0.63 -0.66 -0.46
C -0.21 -0.45 0.57
C 0.23 -0.38 2.00
C -1.42 0.13 0.17
C -2.13 -0.17 -1.10
F -2.25 0.50 1.14
O -0.69 1.79 -0.21
C 0.30 1.80 -1.05
H 2.58 -1.03 -1.06
H 2.48 -0.39 0.59
H 2.01 -2.06 0.25
H 0.81 -1.25 2.28
H 0.86 0.51 2.16
H -0.62 -0.31 2.66
H -2.74 -1.06 -0.97
H -2.77 0.67 -1.36
H -1.41 -0.36 -1.90
H 0.06 1.88 -2.12
H 0.68 0.40 -1.02
H 1.23 2.25 -0.72

Product (Å), +20 kcal/mol from the start
C 1.26 -1.79 -0.39
N 0.55 -0.52 -0.55
C -0.39 -0.26 0.49
C 0.10 0.19 1.84
C -1.68 -0.48 0.22
C -2.30 -0.93 -1.05
F -2.60 -0.30 1.21
O 1.99 2.31 -0.39
C 1.44 3.33 -0.72
H 1.92 -1.94 -1.24
H 1.87 -1.86 0.53
H 0.54 -2.61 -0.37
H 0.68 -0.60 2.32
H 0.76 1.05 1.72
H -0.73 0.45 2.49
H -2.75 -1.92 -0.91
H -3.09 -0.25 -1.36
H -1.53 -0.98 -1.82
H 0.47 3.33 -1.23
H 1.22 0.24 -0.58
H 1.90 4.31 -0.51

Bond lengths, start to saddle to product (Å; atoms in order): C5–O8 1.40, 1.85, 4.65; C9–H20 1.09, 1.45, 3.10; N2–H20 2.95, 1.20, 1.01


CC1(C)C(=N)C1(C)O → CC(=O)C(N)=C(C)C

Start (Å)
C 0.33 1.63 -1.05
C 0.43 0.35 -0.24
C 1.45 -0.63 -0.77
C 0.17 0.42 1.21
N 0.47 0.80 2.38
C -0.88 -0.21 0.41
C -1.15 -1.69 0.45
O -2.03 0.56 0.15
H -0.46 2.28 -0.67
H 1.27 2.16 -1.01
H 0.11 1.39 -2.09
H 1.58 -1.49 -0.12
H 1.17 -0.98 -1.76
H 2.42 -0.13 -0.86
H 1.37 1.28 2.38
H -0.26 -2.27 0.65
H -1.87 -1.90 1.24
H -1.58 -2.01 -0.50
H -2.46 0.73 1.00

Saddle point (Å), 14 kcal/mol above the start
C 0.65 1.65 -1.07
C 0.60 0.37 -0.28
C 1.43 -0.75 -0.83
C 0.05 0.43 1.04
N -0.15 1.43 1.84
C -1.03 -0.45 0.74
C -1.12 -1.89 0.35
O -2.25 0.07 0.99
H -0.18 2.30 -0.79
H 1.58 2.19 -0.88
H 0.61 1.44 -2.14
H 1.61 -1.55 -0.11
H 1.01 -1.18 -1.74
H 2.41 -0.35 -1.10
H 0.52 2.18 1.67
H -0.16 -2.34 0.13
H -1.58 -2.43 1.18
H -1.78 -2.00 -0.51
H -2.06 0.90 1.46

Product (Å), -35 kcal/mol from the start
C 0.84 1.78 -1.11
C 0.46 0.45 -0.51
C 1.11 -0.74 -1.15
C -0.38 0.46 0.56
N -0.84 1.66 1.10
C -0.98 -0.72 1.24
C -0.95 -2.11 0.65
O -1.57 -0.54 2.29
H -0.00 2.47 -1.11
H 1.66 2.25 -0.56
H 1.18 1.65 -2.14
H 1.16 -1.61 -0.52
H 0.60 -1.01 -2.08
H 2.13 -0.47 -1.43
H -0.15 2.40 1.14
H -0.01 -2.60 0.90
H -1.76 -2.67 1.11
H -1.06 -2.10 -0.43
H -1.27 1.50 2.00

Bond lengths, start to saddle to product (Å; atoms in order): C2–C6 1.56, 2.10, 2.55; O8–H19 0.96, 0.98, 2.08; N5–H19 3.23, 2.02, 1.01


C=NC1(C)CC=N1 → C=C/N=C(\C)N=C (ring opening)

Start (Å)
C 2.14 -0.06 -0.16
N 1.27 0.76 0.26
C -0.12 0.40 0.13
C -0.70 1.09 -1.08
C -0.56 -1.09 0.34
C -1.27 -0.46 1.50
N -0.88 0.76 1.38
H 1.90 -1.03 -0.60
H 3.19 0.22 -0.10
H -1.77 0.90 -1.14
H -0.22 0.72 -1.99
H -0.53 2.16 -1.01
H -1.18 -1.53 -0.44
H 0.24 -1.78 0.61
H -1.93 -0.85 2.26

Saddle point (Å), 30 kcal/mol above the start
C 2.26 0.15 -0.22
N 1.38 0.91 0.29
C 0.03 0.57 0.24
C -0.67 1.09 -0.99
C -0.81 -1.42 0.36
C -1.36 -0.53 1.31
N -0.62 0.56 1.45
H 2.03 -0.80 -0.68
H 3.30 0.46 -0.18
H -1.73 0.87 -0.95
H -0.24 0.67 -1.90
H -0.53 2.17 -1.02
H -1.41 -2.14 -0.18
H 0.22 -1.71 0.53
H -2.27 -0.68 1.88

Product (Å), -10 kcal/mol from the start
C 2.49 0.73 0.60
N 1.46 1.40 0.26
C 0.26 0.67 0.10
C -0.49 1.06 -1.14
C -1.51 -1.84 0.00
C -1.26 -0.90 0.92
N -0.09 -0.15 1.01
H 2.46 -0.35 0.74
H 3.42 1.26 0.77
H -1.48 0.62 -1.16
H 0.06 0.74 -2.02
H -0.56 2.15 -1.17
H -2.41 -2.44 0.07
H -0.82 -2.04 -0.80
H -1.95 -0.74 1.75

Bond lengths, start to saddle to product (Å; atoms in order): C3–C5 1.57, 2.16, 3.07